[1,3] hydrogen shift: 10 computed examples (electronic energies, gas phase; closed-shell steps only)

(barrier; kJ/mol)
- CCC(O)C(=O)CCF → CC/C(O)=C(\O)CCF: 316 ± 3
- CC#CCC(=O)C(O)[Si](C)(C)C → CC#C/C=C(/O)C(O)[Si](C)(C)C: 276 ± 4
- CCCC(=O)CO → CC/C=C(\O)CO: 318 ± 1
- CNCC(C)C(C)=O → CNC/C(C)=C(\C)O: 297 ± 2
- O=C(O)CCC(=O)CO → O=C(O)CC/C(O)=C\O: 303 ± 2
- C=C[C@]1(C)[C@H](O)OCCN1C → C=[C-]C1(C)C(O)OCC[NH+]1C: 305 ± 3
- C=C(O)P(C)N → CC(=O)P(C)N: 244 ± 2
- CCC(O)C(=O)CF → CC/C(O)=C(\O)CF: 313 ± 2
- CC1=NC=CCS1 → C=C1NC=CCS1: 265 ± 2
- CC(=O)C(O)CCl → C=C(O)C(O)CCl: 298 ± 2